Loss of acetaldehyde, calculated (gas phase, no zero-point energy; closed-shell steps only; machine-learned potential, ±0.6 kcal/mol)

(barrier; kcal/mol)
- C=C(CSC)C(C)O → C=CCSC.CC=O: 90.8
- CC(O)N=[N+]=[N-] → CC=O.[N-]=[N+]=N: 33.9
- C=CON1O[C@H](C)[C@H]1N=O → CC1ON=C1N=O.CC=O: 24.4
- CC[C@H](O[C@@H](C)O)SC → CC=O.CCC(O)SC: 47.0
- CC(=O)OC(C)N=[N+]=[N-] → CC(=O)N=[N+]=[N-].CC=O: 46.0
- C=C/C(=C/C)C(=C)C(C)O → C=C=C(C=C)CC.CC=O: 53.4